Calculated start, saddle point and product (gas phase, no zero-point energy; ±2 kJ/mol)

CP(C)C1(C)C[OH+]1 → C[C+](CO)P(C)C (ring opening)

Start (Å)
C 1.934 -0.254 0.757
O 1.139 -0.014 1.991
C 0.495 -0.341 0.516
C -0.182 -1.662 0.585
P -0.276 1.213 -0.117
C -2.034 0.754 -0.221
C 0.268 1.055 -1.858
H 2.482 0.622 0.438
H 2.510 -1.160 0.875
H 1.038 0.951 2.113
H 0.424 -2.402 1.103
H -1.154 -1.582 1.066
H -0.341 -1.999 -0.441
H -2.451 0.624 0.776
H -2.555 1.586 -0.690
H -2.203 -0.142 -0.815
H -0.024 0.106 -2.306
H 1.345 1.191 -1.940
H -0.210 1.863 -2.413

Saddle point (Å), 2 kJ/mol above the start
C 1.102 -1.412 -1.061
O 2.245 -0.521 -0.861
C 0.620 -0.492 -0.024
C 0.904 -0.807 1.392
P -0.277 0.972 -0.609
C -1.821 0.147 -1.157
C -0.770 1.801 0.933
H 0.681 -1.344 -2.056
H 1.375 -2.415 -0.764
H 2.186 0.211 -1.498
H 1.157 0.080 1.967
H -0.032 -1.204 1.801
H 1.676 -1.564 1.500
H -2.491 0.938 -1.490
H -2.305 -0.411 -0.358
H -1.633 -0.503 -2.009
H -1.428 2.622 0.654
H -1.304 1.143 1.617
H 0.099 2.230 1.426

Product (Å), -85 kJ/mol from the start
C 0.984 -1.509 -0.855
O 2.347 -1.409 -1.170
C 0.591 -0.461 0.171
C 1.482 -0.349 1.366
P -0.713 0.518 -0.054
C -1.840 0.318 -1.431
C -1.281 1.657 1.205
H 0.353 -1.476 -1.742
H 0.836 -2.481 -0.381
H 2.467 -0.818 -1.917
H 1.206 0.451 2.046
H 1.452 -1.295 1.909
H 2.506 -0.203 1.026
H -2.077 1.303 -1.831
H -2.756 -0.162 -1.088
H -1.381 -0.285 -2.209
H -1.577 2.587 0.723
H -2.137 1.230 1.724
H -0.482 1.855 1.913

Bond lengths, start to saddle to product (Å; atoms in order): O2–C3 1.64, 1.83, 2.40


FC(F)(F)C1CN1.O=P([O-])(O)O → [NH-]CC(OP(=O)(O)O)C(F)(F)F

Start (Å)
C 0.645 0.174 0.762
N 1.778 0.448 1.677
C 1.443 -0.933 1.319
C 2.379 -1.694 0.448
F 2.923 -0.945 -0.519
F 3.410 -2.204 1.158
F 1.782 -2.738 -0.141
H -0.343 0.356 1.157
H 0.749 0.417 -0.286
H 2.570 0.744 1.116
H 1.054 -1.539 2.124
O -0.972 1.041 -1.779
P -2.281 1.063 -1.087
O -2.452 0.797 0.361
O -3.264 0.046 -1.902
O -2.979 2.508 -1.386
H -2.804 -0.156 -2.719
H -3.506 2.710 -0.611

Saddle point (Å), 200 kJ/mol above the start
C 0.620 1.059 0.873
N 1.653 0.974 1.866
C 0.585 -0.378 0.498
C 1.769 -0.922 -0.291
F 2.139 -0.070 -1.263
F 2.862 -1.175 0.434
F 1.473 -2.087 -0.889
H -0.343 1.335 1.324
H 0.791 1.698 -0.007
H 2.540 1.094 1.379
H 0.286 -1.028 1.307
O -0.621 -0.752 -0.686
P -2.062 -0.275 -0.441
O -2.686 -0.532 0.853
O -2.894 -0.921 -1.641
O -2.120 1.272 -0.877
H -2.337 -0.985 -2.419
H -1.524 1.786 -0.324

Product (Å), 178 kJ/mol from the start
C 0.622 0.988 0.870
N 1.634 1.242 1.818
C 0.477 -0.490 0.413
C 1.703 -1.039 -0.299
F 2.098 -0.239 -1.303
F 2.741 -1.212 0.510
F 1.451 -2.242 -0.856
H -0.357 1.203 1.337
H 0.653 1.574 -0.089
H 2.529 1.211 1.329
H 0.275 -1.119 1.279
O -0.574 -0.694 -0.582
P -2.053 -0.206 -0.385
O -2.728 -0.581 0.845
O -2.762 -0.811 -1.666
O -2.038 1.342 -0.740
H -2.268 -0.606 -2.464
H -1.276 1.772 -0.324

Changing bonds at start, saddle and product (Å; atoms numbered as listed): N2–C3 1.46, 2.20, 2.51; C3–O12 4.40, 1.73, 1.46


OC(=S)[C@H]1C[C@@H]1Cl → O=C(S)[C@H]1C[C@@H]1Cl ([1,3] hydrogen shift)

Start (Å)
O 1.489 0.153 1.134
C 0.231 0.613 1.218
S -0.322 1.450 2.498
C -0.561 0.270 0.030
C 0.109 0.193 -1.333
C -0.310 -1.053 -0.654
Cl -1.697 -1.933 -1.248
H 1.935 0.413 1.951
H -1.583 0.609 0.055
H -0.486 0.535 -2.166
H 1.167 0.399 -1.376
H 0.447 -1.697 -0.237

Saddle point (Å), 119 kJ/mol above the start
O 1.546 0.141 1.157
C 0.334 0.531 1.125
S -0.052 1.381 2.538
C -0.536 0.238 -0.011
C 0.110 0.165 -1.388
C -0.305 -1.081 -0.711
Cl -1.706 -1.945 -1.287
H 1.459 0.772 2.340
H -1.553 0.589 0.047
H -0.497 0.516 -2.208
H 1.167 0.372 -1.433
H 0.453 -1.727 -0.298

Product (Å), -11 kJ/mol from the start
O 1.716 -0.009 0.963
C 0.584 0.396 1.037
S -0.046 1.302 2.433
C -0.430 0.189 -0.024
C 0.071 0.153 -1.457
C -0.329 -1.105 -0.790
Cl -1.814 -1.894 -1.259
H 1.115 1.264 3.096
H -1.423 0.576 0.149
H -0.593 0.558 -2.205
H 1.129 0.316 -1.594
H 0.442 -1.794 -0.480

Bond lengths, start to saddle to product (Å; atoms in order): O1–H8 0.97, 1.34, 2.56; S3–H8 2.54, 1.64, 1.34